Easiest reactions found, calculated (gas phase, electronic energies; relative to separate molecules; machine-learned potential, ±0.8 kcal/mol)

reaction, barrier, reaction energy (kcal/mol)
N#COCBr.SC1CCNS1 -> N=C(OCBr)N1CCC(S)S1 | 34 | -30
N#COCBr.SC1CCNS1 -> N=C(OCBr)SC1CCNS1 | 43 | -28